Isomers by computed energy, kcal/mol (electronic energies, gas phase; best shapes found; ±0.6 kcal/mol)

C/N=C(\O)CC/N=C/O  0.0
CN/C(O)=C/C/N=C/O  8.7
CN/C(O)=C\C/N=C/O  12.5
C/N=C(\O)C1CN1CO  27.1

N=C1CNSCS1  0.0
N=C(CN)SC=S  4.6
NC1=CNSCS1  5.9
N#CCNSCS  6.1
CNSCSC#N  7.6
NC12CN1SCS2  19.0
[CH2-][S+]1NCC(=N)S1  32.4
N=C=CNSCS  32.6

CN(N)C=O  0.0
CC(O)N=N  11.4
CC1ON1N  48.6

CSC1=CCC(C)C1=N  0.0
CS/C(C#N)=C/C(C)C  4.2
CS/C(C#N)=C\C(C)C  4.4
CSC(=C=N)[C@H]1C[C@@H]1C  37.4

C=C(BC)C#CC=N  0.0
CBC(C)=C=C=C=N  5.9
CBC(C)=C=C1C=N1  33.8
C=[BH-]C(C)C#CC#[NH+]  63.4

CC(=O)C(O)OC(F)(F)F  0.0
C=C(O)C(O)OC(F)(F)F  12.5
C/C(O)=C(/O)OC(F)(F)F  12.7